[R]CS(=O)(=O)Cl with methoxymethyl cation (substitution at carbon): calculated barriers against R (gas phase, electronic energies; relative to the pair in contact; products in contact; closed-shell steps only; lowest routes found; machine-learned potential, ±0.8 kcal/mol)

R = propynyl: C=[O+]C.CC#CCS(=O)(=O)Cl → C=O.CC#CCS(=O)(Cl)=[O+]C

R,barrier / kcal/mol,reaction energy / kcal/mol
dihydroxyboryl,18,4
hydroxy,21,9
chloro,24,13
propynyl,25,10
carboxy,48,7
benzyl,53,10
bromo,53,13
mercapto,54,11
2-thienyl,54,10
methoxycarbonyl,54,17
fluoromethyl,55,15
acetyl,57,12